[1,3] hydrogen shift, calculated reaction energy (gas phase, electronic energies; closed-shell steps only; ±0.6 kcal/mol)

reaction energy in kcal/mol
CCOC(=O)COS(=O)(=O)O>>CCOC(=O)C[OH+]S(=O)(=O)[O-]  15.7
NC(=O)c1ccc(C(=O)OO)o1>>N=C(O)c1ccc(C(=O)OO)o1  12.1
CS(=O)c1ccco1>>[CH2-][S+](O)c1ccco1  28.7
COC(=O)CF>>CO/C(O)=C\F  30.2
C#CCOC(=O)CN(C)C>>C#CCO/C(O)=C\N(C)C  29.0
NCCC1=CCN1>>NC/C=C1/[CH-]C[NH2+]1  44.3